Calculated reactions, lowest barriers found (electronic energies, gas phase; products apart; machine-learned potential, ±0.6 kcal/mol)

From CCCC(F)C(C)=C=CNC

| product | barrier (kcal/mol) | reaction energy (kcal/mol) | kind |
|---|---|---|---|
| CCCC(F)/C(C)=C/C=N/C | 49 | -19 | [1,3] hydrogen shift |
| CCC[C@@H](F)[C@]1(C)C=CNC1 | 110 | -29 |  |
| C=C.CNC=C=C(C)C(C)F | 118 | 27 | loss of ethylene |

* * *

From C=C1N[C@@H](O)[C@@H](C)N1N

| product | barrier (kcal/mol) | reaction energy (kcal/mol) | kind |
|---|---|---|---|
| CC(=N)N(N)C(C)C=O | 42 | -1 |  |
| C=C(N)N(N)C(C)C=O | 44 | 12 |  |
| C=C1N=CC(C)N1N.O | 56 | 11 | loss of water |
| CC1=N[C@@H](O)[C@@H](C)N1N | 62 | -10 | [1,3] hydrogen shift |
| C=C1[N-]C(O)C(C)[NH+]1N | 71 | 33 | hydrogen shift |